Calculated reactions, lowest barriers found (gas phase, electronic energies; relative to the pair in contact; products in contact; machine-learned potential, ±0.7 kcal/mol)

Reactant: C=[N+]([O-])[O-].CP(C)CN
Product: C[N+](=O)[O-].[CH2-]P(C)CN
Reaction energy: +34.6 kcal/mol
Barrier: 35.8 kcal/mol

Reactant: C=[N+]([O-])[O-].CP(C)CN
Product: C=N[O-].CP(C)(=O)CN
Reaction energy: -51.5 kcal/mol
Barrier: 39.1 kcal/mol

Reactant: C=[N+]([O-])[O-].CP(C)CN
Product: C=P(C)(C)CN.O=N[O-]
Reaction energy: +0.5 kcal/mol
Barrier: 48.2 kcal/mol

Reactant: C=[N+]([O-])[O-].CP(C)CN
Product: C=[N+]([O-])OP(C)CN.[CH3-]
Reaction energy: +59.0 kcal/mol
Barrier: 81.3 kcal/mol

---

Reactant: C=CCCBr.C=[N+]([O-])[O-]
Product: C=CCCO[N+](=C)[O-].[Br-]
Reaction energy: -17.8 kcal/mol
Barrier: 13.6 kcal/mol

Reactant: C=CCCBr.C=[N+]([O-])[O-]
Product: C=CC=C.C[N+](=O)[O-].[Br-]
Reaction energy: -25.8 kcal/mol
Barrier: 19.0 kcal/mol

Reactant: C=CCCBr.C=[N+]([O-])[O-]
Product: O=NCCC([O-])CCBr
Reaction energy: -15.6 kcal/mol
Barrier: 22.7 kcal/mol

Reactant: C=CCCBr.C=[N+]([O-])[O-]
Product: C=CC=C.C=[N+]([O-])O.[Br-]
Reaction energy: -11.6 kcal/mol
Barrier: 24.4 kcal/mol